Calculated reaction energies (electronic energies, gas phase; products apart; machine-learned potential)

{"reactant": "O=[N+]=C=[N+]([O-])[O-]", "reactions_kj_mol": [{"product": "O=NC(=O)N=O", "reaction_energy": -84, "error": 9, "type": "[1,2] shift of a group"}, {"product": "O=[N+]([O-])C#[N+][O-]", "reaction_energy": 0, "error": 2, "type": "[1,3] shift of a group"}]}


{"reactant": "C=CCC(C)=C=COC", "reactions_kj_mol": [{"product": "C=CC/C(C)=C/[CH-][O+]=C", "reaction_energy": 120, "error": 8, "type": "[1,4] hydrogen shift"}, {"product": "C=C1CC(C)/C1=C\\OC", "reaction_energy": -38, "error": 2}, {"product": "CO/C=C1/CC=CC1C", "reaction_energy": -121, "error": 2}, {"product": "C#CC(=C)CC=C.CO", "reaction_energy": 79, "error": 2, "type": "loss of methanol"}]}